Isomers by computed energy, kJ/mol (gas phase, electronic energies; best shapes found; from a machine-learned potential, ±2 kJ/mol)

CCC(=O)N([SiH3])CCl  0
C/C=C(/O)N([SiH3])CCl  104
CC/C(O)=[N+](/[SiH3])[CH-]Cl  290

---

C=C(C)C[NH2+]CN  0
NC[NH2+]CC1CC1  28
[NH3+]CNCC1CC1  54

---

BC1=C=CBSCC1C  0
BC=C=C(B)C(C)C=S  162
BC#C[C@@]1(B)[C@@H](C)[C@H]1S  185

---

COCC(=O)CCCl  0
COC/C(O)=C/CCl  30
CO/C=C(/O)CCCl  43

---

CC#CC1CC(=S)C1  0
C=C1CC=C=C(C)S1  1
CC#CC1C=C(S)C1  27

---

C[C@H]1OC(=O)P2[C@@H]1C2(C)C  0
C=C(C)[C@H]1PC(=O)O[C@@H]1C  28
C=C(C)C(PC=O)C(C)=O  100
C=C(C)/C=P\C(=O)OCC  103
C=C(C)[C@@H](P=C=O)[C@@H](C)O  108

---

N#CC(=O)OCCBr  0
N#CC(=O)C(Br)CO  36
N#C[C@]1(O)OC[C@@H]1Br  92
N=C=C(O)C(Br)C=O  141

---

C=NN(C)C(=O)BO[SiH3]  0
C/N=C(\O)BO/C=N\[SiH3]  34
C=NC(=O)BOCN[SiH3]  47
CN1C(=O)BOCN1[SiH3]  51
C/N=C(\O)BOCN=[SiH2]  143

---

CC1NC(=O)/C(=C/CCN)S1  0
C=CNC(=O)C(=S)CCCN  71
NCCC/C(S)=C1/N=CCO1  121
NCCC/C([S-])=C1\[NH+]=CCO1  203

---

CC1=NC(C)(F)OC1  0
CC1=NC(CF)CO1  28
C[C@]1(F)OC[C@H]2CN21  109
C=C(F)OCC1CN1  206
CC1(F)OCC2[CH-][NH+]21  345